Calculated relative energies of isomers, kcal/mol (gas phase, no zero-point energy; best shapes found)

isomer,energy
CC(C)(N)SC#N,0.0
CC1(C)NC(=N)S1,4.2 ± 0.5
CC(C)=[NH+]C(=N)[S-],16.7 ± 0.5

---

isomer,energy
CS(=O)(=O)OCCF,0.0
C=S(=O)(O)OCCF,48.4 ± 0.6
CS1(=O)(O)OCC1F,50.4 ± 0.6
CS1(=O)(O)OC1CF,61.0 ± 1.3

---

isomer,energy
FP1CO1,0.0
O=CPF,12.9 ± 0.3
O/C=P/F,15.0 ± 0.3
FC1OP1,33.5 ± 0.3

---

isomer,energy
N#CC1(N=C=S)COC1,0.0
N#CC(=S)N=C1COC1,15.6 ± 0.6
N#CSN=C=C1COC1,38.9 ± 0.6